[R]CC(=S)OC ([1,3] hydrogen shift): calculated barriers against R (electronic energies, gas phase; closed-shell steps only; lowest routes found; machine-learned potential)

R = oxiranyl: COC(=S)CC1CO1 → CO/C(S)=C\C1CO1

R,barrier / kJ/mol,reaction energy / kJ/mol
formyl,230 ± 2,54 ± 2
carboxy,235 ± 2,63 ± 2
carbamoyl,238 ± 2,70 ± 2
dihydroxyboryl,241 ± 2,67 ± 2
chloro,245 ± 2,68 ± 2
bromo,247 ± 2,74 ± 2
mercapto,248 ± 2,63 ± 2
isopropenyl,249 ± 2,61 ± 2
chloromethyl,252 ± 2,72 ± 2
fluoro,255 ± 2,72 ± 2
methylthio,256 ± 2,73 ± 2
4-methoxyphenyl,256 ± 4,66 ± 4
ethyl,258 ± 2,74 ± 2
oxiranyl,259 ± 2,68 ± 2
H,263 ± 1,75 ± 2
isopropyl,264 ± 2,76 ± 2
acetoxy,269 ± 3,76 ± 3
hydroxymethyl,272 ± 2,84 ± 2